Computed activation energies (electronic energies, gas phase; relative to separate molecules; closed-shell steps only; from a machine-learned potential)

From COCC(N)NO

| product | barrier (kcal/mol) | kind |
|---|---|---|
| COCC=N.NO | 56.8 ± 0.5 |  |
| COC/C=N\O.N | 57.3 ± 0.5 | loss of ammonia |
| COCC(=N)N.O | 60.8 ± 0.5 | loss of water |
| CO/C=C/NO.N | 73.1 ± 0.5 | loss of ammonia |
| CO.NC/C=N/O | 78.5 ± 0.5 | loss of methanol |

From C/C=C(\C)C1(SC)CC1

| product | barrier (kcal/mol) | kind |
|---|---|---|
| C=S.CCC(C)=C1CC1 | 50.1 ± 0.6 |  |
| CSC1=C(C)C(C)CC1 | 53.0 ± 2.1 | [1,3] shift of a group |
| C=CC(SC)/C(C)=C/C | 64.8 ± 0.7 |  |
| C=CC(C)=C1CC1.CS | 78.1 ± 2.1 | loss of methanethiol |
| C=C/C(C)=C(/CC)SC | 86.6 ± 0.7 |  |

From C#CC(S)(S)CC

| product | barrier (kcal/mol) | kind |
|---|---|---|
| C#CC(=S)CC.S | 45.8 ± 0.5 | loss of hydrogen sulfide |
| C=C.C=C=C(S)S | 58.1 ± 0.5 | loss of ethylene |
| C=C1SC1(S)CC | 59.5 ± 0.5 |  |
| CCC1(S)C=C1S | 60.8 ± 2.1 |  |
| SC12CCC[C-]1[SH+]2 | 71.8 ± 0.5 |  |
| C#CC(=S)S.CC | 80.1 ± 0.5 | loss of ethane |

From CCN1[C]C=N1.CNC(C)PN

| product | barrier (kcal/mol) | kind |
|---|---|---|
| C.CCN1C2=CN21.CN/C=P\N | 91.1 ± 0.9 | loss of methane |

From C=CCOC(C=C)NC(C)=O

| product | barrier (kcal/mol) | kind |
|---|---|---|
| C=CC.C=CC(=O)NC(C)=O | 44.4 ± 0.8 | loss of propene |
| CC(=O)NC1=CCCCCO1 | 47.9 ± 0.8 |  |
| CC(=O)NC1CCCC=CO1 | 49.6 ± 0.8 |  |
| C/C=C\NC(C)=O.C=CC=O | 53.4 ± 0.8 |  |
| C=C/C=N/C(C)=O.C=CCO | 55.9 ± 0.8 |  |
| C=CCO[C@@H]1N=C(C)O[C@@H]1C | 75.1 ± 0.8 |  |
| C=CCOC(=C/C)/N=C(/C)O | 76.3 ± 0.8 |  |

From CC/C=C(\F)CC

| product | barrier (kcal/mol) | kind |
|---|---|---|
| CC=C=CCC.F | 72.0 ± 0.5 | loss of hydrogen fluoride |
| CCC(F)C1CC1 | 90.1 ± 2.1 |  |
| CC/C=C(/C)CF | 103.7 ± 0.5 |  |

From CCC/C(C)=C/C(=O)SC

| product | barrier (kcal/mol) | kind |
|---|---|---|
| CCCC1(C)C=C(SC)O1 | 55.3 ± 0.7 | ring closure (ring of 4) |
| C=S.CCCC(C)C=C=O | 58.9 ± 0.7 |  |
| CCCC(C)=C=C(O)SC | 73.1 ± 0.7 | [1,3] hydrogen shift |

From CC1=C=NSC1(F)CCF

| product | barrier (kcal/mol) | kind |
|---|---|---|
| C[C@@]1(C#N)S[C@]1(F)CCF | 5.8 ± 2.1 | [1,3] shift of a group |
| C/C(C#[N+][S-])=C(\F)CCF | 10.1 ± 2.1 | ring opening |